Loss of ammonia, calculated barrier and reaction energy (electronic energies, gas phase; products apart; closed-shell steps only)

(barrier, reaction energy; kcal/mol)
CC/C(=C(/C)N)N(C)N → C=C(N)/C(CC)=N/C.N: 44 ± 2, -17 ± 1
C[C@H]1ON[C@@H](N)[C@@H]1[C@H](C)O → C[C@H]1ON=C[C@@H]1[C@H](C)O.N: 56 ± 1, 6 ± 1
CC(=O)C1CN1N → CC(=O)C1=NC1.N: 61 ± 1, 3 ± 1
N=C(N)C#CCF → N.N#CC#CCF: 66 ± 1, 12 ± 1
NCC(F)[SiH3] → C=C(F)[SiH3].N: 66 ± 1, 12 ± 1
NN1CC1 → C1=NC1.N: 66 ± 2, 2 ± 1
CC(C)[C@]1(P)C[C@@H](N)C[C@@H]1C → CC(C)[C@]1(P)C=CC[C@@H]1C.N: 69 ± 1, 12 ± 1
CC(C)[C@]1(P)C[C@@H](N)C[C@@H]1C → CC(C)[C@]1(P)CC=C[C@@H]1C.N: 71 ± 1, 12 ± 1
C[C@H](N)CC[Si@H](C)S → C=CCC[SiH](C)S.N: 73 ± 1, 18 ± 1
CCN(N)C[C@](C)(N)[C@@H](N)F → CCN(N)/C=C(\C)C(N)F.N: 74 ± 1, 17 ± 1
CCO[C@](C)([C@H](C)N)P(C)O → C=CC(C)(OCC)P(C)O.N: 78 ± 1, 18 ± 1
CCN(N)C[C@](C)(N)[C@@H](N)F → C=C(CN(N)CC)C(N)F.N: 78 ± 1, 20 ± 1